Computed reactions, easiest found (gas phase, electronic energies; relative to separate molecules; ±0.04 eV)

reaction, barrier, reaction energy (eV)
CC(C=O)CS.CN[C@H]1O[C@H]1F>>C[C@@H](CS)[C@@H](O)N(C)[C@H]1O[C@H]1F,1.49,-0.40